Calculated start, saddle point and product (gas phase, electronic energies; machine-learned potential, ±0.6 kcal/mol)

NCS/C=C\CO → C=N.OCCC=S

16
reactant, positions in Å
N -1.39 2.37 -0.53
C -0.04 2.24 -1.02
S 1.05 1.02 -0.20
C 0.26 -0.44 -0.75
C 0.25 -1.60 -0.09
C 0.82 -1.83 1.27
O -0.10 -2.52 2.11
H -1.38 2.59 0.46
H -1.88 1.49 -0.63
H -0.06 2.00 -2.08
H 0.48 3.19 -0.91
H -0.19 -0.37 -1.74
H -0.22 -2.46 -0.57
H 1.70 -2.48 1.21
H 1.13 -0.88 1.71
H -0.88 -1.97 2.19

16
transition state, 41.3 kcal/mol above the reactant
N -1.17 1.22 0.05
C -0.41 2.05 -0.62
S 1.82 0.89 -0.95
C 0.87 -0.44 -1.27
C 0.06 -1.08 -0.32
C 0.44 -1.17 1.14
O -0.67 -1.54 1.95
H -1.02 1.32 1.05
H -0.81 -0.02 -0.28
H -0.52 2.11 -1.69
H 0.13 2.85 -0.12
H 0.71 -0.71 -2.31
H -0.50 -1.94 -0.68
H 1.17 -1.96 1.28
H 0.89 -0.24 1.47
H -1.42 -0.98 1.72

16
product, +15.9 kcal/mol relative to the reactant
N -1.69 1.34 1.39
C -1.42 2.28 0.58
S 2.97 -0.44 -1.54
C 1.44 -0.88 -1.86
C 0.36 -1.11 -0.86
C 0.73 -0.96 0.60
O -0.36 -1.26 1.44
H -2.29 1.66 2.15
H -0.47 -0.44 -1.11
H -0.78 2.08 -0.27
H -1.79 3.30 0.70
H 1.15 -1.05 -2.89
H -0.04 -2.12 -1.02
H 1.54 -1.65 0.85
H 1.11 0.05 0.79
H -0.92 -0.47 1.46

Changing bonds at start, saddle and product (Å; atoms numbered as listed): N1–H9 1.01, 1.33, 3.30; C2–S3 1.83, 2.54, 5.58; C5–H9 3.79, 1.37, 1.10


CSC(=N)C1(S)CN1 → CSC(=N)C(=S)CN

16
reactant, positions in Å
C 2.13 -1.96 -0.21
S 0.77 -1.43 0.83
C 0.30 0.06 0.01
N 0.82 0.59 -1.02
C -0.92 0.72 0.59
S -1.16 0.54 2.37
C -2.09 0.83 -0.33
N -1.29 2.01 0.03
H 2.47 -2.90 0.21
H 1.80 -2.12 -1.23
H 2.94 -1.24 -0.18
H 1.61 0.06 -1.38
H -1.51 1.82 2.52
H -1.96 0.42 -1.32
H -3.08 0.80 0.10
H -0.62 2.20 -0.71

16
transition state, 28.7 kcal/mol above the reactant
C 2.16 -1.99 -0.25
S 0.82 -1.51 0.84
C 0.29 -0.04 0.05
N 0.79 0.56 -0.96
C -0.93 0.54 0.68
S -1.24 0.61 2.44
C -2.10 0.81 -0.20
N -1.27 1.94 0.28
H 2.53 -2.94 0.13
H 1.80 -2.14 -1.27
H 2.96 -1.26 -0.23
H 1.60 0.09 -1.34
H -1.47 2.03 1.56
H -2.00 0.61 -1.25
H -3.08 0.76 0.25
H -0.64 2.33 -0.42

16
product, -14.7 kcal/mol relative to the reactant
C 2.32 -1.91 -0.08
S 0.99 -1.54 1.08
C 0.08 -0.39 0.12
N 0.34 0.03 -1.06
C -1.16 0.14 0.78
S -1.56 -0.31 2.29
C -1.96 1.15 -0.02
N -1.29 2.44 -0.13
H 2.97 -2.61 0.43
H 1.94 -2.37 -0.98
H 2.89 -1.02 -0.32
H 1.19 -0.38 -1.45
H -1.08 2.81 0.79
H -2.12 0.76 -1.02
H -2.92 1.28 0.48
H -0.42 2.32 -0.63

Changing bonds at start, saddle and product (Å; atoms numbered as listed): C5–N8 1.45, 1.49, 2.47; S6–H13 1.34, 1.69, 3.49; N8–H13 2.50, 1.30, 1.01


N[C@@](F)(CF)[C@H](O)Br → Br.NC(F)(C=O)CF (loss of hydrogen bromide)

14
reactant, positions in Å
N -0.35 0.60 -1.51
C -0.30 0.05 -0.22
F -1.53 0.14 0.46
C 0.01 -1.44 -0.36
F -0.21 -2.11 0.81
C 0.73 0.76 0.66
O 0.75 0.28 1.93
Br 0.37 2.72 0.65
H -0.47 1.60 -1.50
H -1.06 0.17 -2.09
H -0.65 -1.86 -1.12
H 1.05 -1.57 -0.66
H 1.72 0.68 0.23
H -0.16 0.15 2.22

14
transition state, 39.6 kcal/mol above the reactant
N -0.21 0.62 -1.40
C -0.26 -0.10 -0.20
F -1.46 -0.06 0.48
C 0.03 -1.57 -0.50
F 0.10 -2.27 0.68
C 0.83 0.33 0.75
O 0.65 0.66 1.95
Br -0.39 3.00 0.74
H -0.38 1.61 -1.22
H -0.85 0.25 -2.09
H -0.80 -1.96 -1.09
H 0.97 -1.68 -1.03
H 1.85 0.11 0.46
H -0.19 1.23 1.98

14
product, +11.8 kcal/mol relative to the reactant
N -0.07 0.55 -1.26
C -0.13 -0.30 -0.13
F -1.32 -0.19 0.58
C 0.02 -1.74 -0.56
F 0.07 -2.54 0.55
C 1.01 0.10 0.81
O 0.87 0.87 1.73
Br -1.14 3.47 0.91
H -0.21 1.52 -1.00
H -0.77 0.30 -1.95
H -0.84 -2.03 -1.16
H 0.94 -1.86 -1.13
H 1.99 -0.32 0.55
H -0.56 2.33 1.55

Changing bonds at start, saddle and product (Å; atoms numbered as listed): C6–Br8 1.99, 2.93, 4.00; O7–H14 0.96, 1.03, 2.06; Br8–H14 3.06, 2.16, 1.43